Computed reactions and barriers (gas phase, electronic energies; relative to the pair in contact; closed-shell steps only)

O=C/C=C\[CH:1]1CC[CH2:2]1.[Br-:3]>>[O-]/C=C/C=[CH:1]\CC[CH2:2][Br:3]
broken C1–C2; formed C2–Br3
Ea = 56 ± 2 kcal/mol   reaction energy 15 ± 1 kcal/mol